Isomers, calculated energies in kcal/mol (electronic energies, gas phase; best shapes found; from a machine-learned potential, ±0.6 kcal/mol)

isomer,energy
C[C@]1(O)C[C@@H](N)CO1,0.0
CC(=O)CC(N)CO,2.4
C/C(O)=C/C(N)CO,10.4
C=C(O)CC(N)CO,15.2
C=C(C)OC(N)CO,17.3
C/C(O)=C\C(N)CO,18.6

---

isomer,energy
C=C1C(C)(C)COC1(C)CO,0.0
C=C(C)C(=C)C(C)(CO)OC,23.8
COC(C)(CO)C1=C(C)CC1,28.9